Computed reactions and their energies (electronic energies, gas phase; reactants and products apart; closed-shell steps only; ±0.6 kcal/mol)

reaction, reaction energy (kcal/mol)
CCCOC[C@@]1([C@@H](C)Br)CO1>>CCCOC/C(CO)=C(\C)Br  -7.1
CCCOC[C@@]1([C@@H](C)Br)CO1>>CCCO/C=C(/CO)C(C)Br  -12.6
O=C1OCNC1(F)P>>O=C1OCNC1=[PH2]F  -2.5
O=C1OCNC1(F)P>>F.O=C1OCNC1=P  +3.7
O=C1OCNC1(F)P>>F.O=C1OCN=C1P  -0.7
O=C1OCNC1(F)P>>NCOC(=O)C(F)=P  +10.9
O=C1OCNC1(F)P>>O=CNC(F)(P)C=O  +4.8
CN(C=O)OC(F)=C=O>>C=NC=O.O=CC(=O)F  -47.7
CN(C=O)OC(F)=C=O>>CN(C=O)C(=O)C(=O)F  -91.7
CN(C=O)OC(F)=C=O>>CN1O[C@@]2(F)C(=O)O[C@@H]12  -11.6
C=NOC(F)=S.O[SiH]1CC1>>C=NO[C@@]1(F)CC[Si@@H](O)S1  -74.3
C=NOC(F)=S.O[SiH]1CC1>>C=NOC(F)(S)O[SiH]1CC1  -12.3
C=NOC(F)=S.O[SiH]1CC1>>FC(=S)ONCO[SiH]1CC1  -7.3
C=CSC1NO1>>O=CNCC=S  -66.5
C=CSC1NO1>>N=COCC=S  -47.8
C=CSC1NO1>>C=CSNC=O  -56.7
NCCP.O=c1ccnno1>>O=C(/C=C\N=N/O)NCCP  -15.1
NCCP.O=c1ccnno1>>OC1(NCCP)C=CN=NO1  -1.9
NCCP.O=c1ccnno1>>NCCPC1C=NNOC1=O  -17.3
NCCP.O=c1ccnno1>>O=C1C=CNN(NCCP)O1  +8.0